Computed reactant, transition state and product (gas phase, electronic energies; ±0.5 kcal/mol)

CCC(N=O)OC(Cl)(Cl)CCl → CCC(N=O)O/C(Cl)=C/Cl.Cl (loss of hydrogen chloride)

19
reactant, positions in Å
C 0.46 1.34 1.89
C 0.30 1.82 0.46
C 0.52 0.70 -0.54
N 0.37 1.28 -1.92
O 1.37 1.85 -2.27
O -0.51 -0.26 -0.38
C -0.21 -1.57 -0.64
Cl 0.97 -2.21 0.55
Cl 0.49 -1.78 -2.27
C -1.54 -2.30 -0.52
Cl -1.41 -4.03 -0.80
H -0.23 0.54 2.12
H 1.47 0.97 2.06
H 0.28 2.16 2.58
H 1.02 2.60 0.22
H -0.70 2.22 0.29
H 1.51 0.25 -0.46
H -2.21 -1.88 -1.26
H -1.92 -2.13 0.48

19
transition state, 48.1 kcal/mol above the reactant
C 0.84 0.97 2.05
C 0.50 1.68 0.75
C 0.38 0.77 -0.45
N -0.05 1.59 -1.64
O 0.89 2.18 -2.09
O -0.74 -0.14 -0.27
C -0.61 -1.40 -0.19
Cl 0.77 -2.11 0.44
Cl 0.27 -1.35 -2.95
C -1.64 -2.20 -0.80
Cl -1.81 -3.84 -0.27
H 0.07 0.25 2.32
H 1.79 0.43 1.97
H 0.93 1.69 2.85
H 1.28 2.40 0.49
H -0.43 2.24 0.84
H 1.27 0.19 -0.71
H -1.10 -2.12 -1.86
H -2.58 -1.67 -0.87

19
product, 15.4 kcal/mol relative to the reactant
C 0.89 1.46 2.16
C 0.28 1.81 0.81
C 0.14 0.60 -0.08
N -0.47 1.01 -1.39
O 0.32 1.59 -2.09
O -0.75 -0.32 0.53
C -0.71 -1.56 0.01
Cl 0.66 -2.51 0.45
Cl 1.00 -1.82 -3.27
C -1.71 -2.02 -0.75
Cl -1.76 -3.61 -1.38
H 0.28 0.74 2.69
H 1.89 1.04 2.03
H 0.98 2.36 2.77
H 0.89 2.54 0.28
H -0.71 2.25 0.94
H 1.11 0.12 -0.29
H 0.23 -2.73 -2.80
H -2.53 -1.37 -1.01

Bond lengths, start to saddle to product (Å; atoms in order): C7–Cl9 1.78, 2.89, 3.71; C10–H18 1.09, 1.19, 2.91; Cl9–H18 2.88, 1.92, 1.28


CC(C)C[SiH]([SiH3])P → CC(C)C[SiH]=P.[SiH4]

22
reactant, positions in Å
C 1.35 2.16 1.25
C 0.38 1.09 0.77
C 0.58 -0.20 1.56
C 0.53 0.86 -0.74
Si -0.67 -0.34 -1.55
Si -0.14 -2.60 -1.28
P -2.76 0.13 -0.83
H 2.38 1.82 1.11
H 1.21 2.38 2.31
H 1.22 3.08 0.69
H -0.64 1.45 0.96
H 1.56 -0.64 1.33
H 0.54 -0.01 2.63
H -0.18 -0.95 1.33
H 1.55 0.53 -0.95
H 0.40 1.82 -1.26
H -0.67 -0.06 -3.01
H -0.45 -3.06 0.09
H -0.94 -3.40 -2.23
H 1.30 -2.84 -1.54
H -2.62 -0.56 0.39
H -3.35 -0.97 -1.50

22
transition state, 61.1 kcal/mol above the reactant
C 1.47 2.16 1.09
C 0.39 1.15 0.73
C 0.49 -0.09 1.61
C 0.48 0.78 -0.76
Si -0.98 -0.13 -1.48
Si -0.30 -2.62 -0.90
P -2.91 0.30 -0.62
H 2.46 1.73 0.92
H 1.40 2.44 2.14
H 1.38 3.07 0.49
H -0.59 1.62 0.90
H 1.42 -0.62 1.41
H 0.47 0.18 2.66
H -0.34 -0.78 1.44
H 1.41 0.25 -0.96
H 0.51 1.70 -1.36
H -0.77 -0.51 -2.89
H -0.57 -3.20 0.43
H -0.93 -3.44 -1.95
H 1.16 -2.52 -1.13
H -1.57 -1.32 -0.58
H -3.51 -0.47 -1.65

22
product, 30.9 kcal/mol relative to the reactant
C 1.51 2.05 1.03
C 0.20 1.37 0.65
C -0.06 0.19 1.58
C 0.24 0.91 -0.81
Si -1.40 0.43 -1.56
Si 0.45 -3.27 -0.63
P -3.24 0.86 -0.72
H 2.35 1.35 0.91
H 1.50 2.39 2.06
H 1.71 2.91 0.39
H -0.61 2.09 0.77
H 0.75 -0.54 1.51
H -0.12 0.52 2.62
H -0.99 -0.32 1.34
H 0.94 0.08 -0.93
H 0.64 1.72 -1.45
H -1.23 -0.25 -2.86
H 0.55 -3.91 0.69
H 0.30 -4.30 -1.67
H 1.66 -2.48 -0.89
H -0.73 -2.38 -0.65
H -3.85 0.26 -1.85

Bond lengths, start to saddle to product (Å; atoms in order): Si5–Si6 2.33, 2.64, 4.24; P7–H21 1.41, 2.10, 4.10; Si6–H21 3.62, 1.85, 1.48


C=[O+]C.CCCC(=O)O → C=O.CCCC(=[OH+])OC (substitution at carbon)

22
reactant, positions in Å
C -1.30 1.38 0.11
C 0.05 1.32 0.77
O 0.95 0.57 0.46
O 0.15 2.17 1.79
C -2.34 0.62 0.94
C -3.71 0.67 0.27
H -1.60 2.42 0.01
H -1.21 0.94 -0.88
H 1.02 2.06 2.19
H -2.02 -0.41 1.06
H -2.39 1.06 1.93
H -4.45 0.13 0.86
H -4.05 1.70 0.17
H -3.68 0.23 -0.72
C 3.92 -2.84 -1.20
O 3.02 -2.19 -1.74
C 2.23 -1.18 -0.97
H 4.45 -3.55 -1.82
H 4.17 -2.68 -0.15
H 2.37 -0.25 -1.51
H 2.61 -1.15 0.04
H 1.20 -1.53 -1.03

22
transition state, 9.8 kcal/mol above the reactant
C -0.89 1.32 0.09
C 0.36 1.47 0.89
O 1.38 0.78 0.78
O 0.29 2.42 1.80
C -1.91 0.47 0.87
C -3.21 0.33 0.10
H -1.31 2.31 -0.09
H -0.66 0.86 -0.87
H 1.12 2.43 2.30
H -1.48 -0.51 1.08
H -2.09 0.94 1.84
H -3.93 -0.27 0.66
H -3.66 1.30 -0.09
H -3.05 -0.16 -0.86
C 2.88 -2.94 -1.46
O 2.16 -2.00 -1.77
C 1.73 -0.65 -0.53
H 3.12 -3.70 -2.20
H 3.30 -3.02 -0.45
H 2.04 0.10 -1.23
H 2.43 -1.01 0.21
H 0.71 -0.98 -0.51

22
product, -10.6 kcal/mol relative to the reactant
C -0.69 1.36 0.01
C 0.39 1.71 0.96
O 1.44 1.03 1.18
O 0.23 2.77 1.66
C -1.76 0.52 0.74
C -2.89 0.18 -0.21
H -1.14 2.29 -0.33
H -0.28 0.82 -0.84
H 0.97 2.90 2.29
H -1.31 -0.40 1.13
H -2.13 1.08 1.60
H -3.66 -0.39 0.31
H -3.35 1.09 -0.60
H -2.54 -0.41 -1.05
C 2.24 -3.38 -1.87
O 1.93 -2.36 -1.30
C 1.72 -0.20 0.41
H 1.91 -3.58 -2.90
H 2.87 -4.13 -1.39
H 1.90 0.07 -0.62
H 2.61 -0.60 0.88
H 0.89 -0.88 0.51

Changing bonds at start, saddle and product (Å; atoms numbered as listed): O16–C17 1.50, 1.89, 2.76; O3–C17 2.59, 1.98, 1.48